Loss of methylamine, calculated reaction energy and barrier (gas phase, no zero-point energy; products apart; closed-shell steps only)

reaction energy, barrier in kcal/mol
- CN[C@]1(O)CCC[C@H]1C → CC1CCCC1=O.CN: 8.4 ± 0.6, 38.8 ± 0.6
- CNSCCN(C)C → CN.CN(C)CC=S: 14.9 ± 0.6, 55.9 ± 0.6
- CNSCC(C)CS → CC(C=S)CS.CN: 12.8 ± 0.6, 56.6 ± 0.6
- NCSCC(F)=C=S → CN.FC(=C=S)C=S: 19.5 ± 0.6, 59.1 ± 0.6
- CN[C@H]1CC[C@@H](N)[C@H]1S → CN.N[C@@H]1CC=C[C@@H]1S: 17.8 ± 0.6, 66.1 ± 0.6
- CO[C@]1(N)CC[C@H]1F → CN.O=C1CCC1F: 13.2 ± 0.6, 75.2 ± 0.6
- CC[Si](C=O)(CN)OC → CC[Si](=C=O)OC.CN: 38.0 ± 0.6, 79.5 ± 2.1
- CCC(Cl)(NC)SCCl → C/C=C(/Cl)SCCl.CN: 22.9 ± 0.6, 79.7 ± 0.6